Isomers, calculated energies in eV (electronic energies, gas phase; best shapes found; ±0.016 eV)

CCC1(C)CCCC1=O < C/C=C1\CCCC1(C)O < C/C=C(\CCC)C(C)=O
0.00, 0.53, 0.57